Lowest calculated barriers found (electronic energies, gas phase; products apart; closed-shell steps only)

Start: CCC1=C(C)CC(N)C1=S

| product | barrier (kcal/mol) | reaction energy (kcal/mol) | kind |
|---|---|---|---|
| CCC1=C(S)C(N)C=C1C | 77.1 ± 0.7 | 9.1 ± 0.7 | [1,5] hydrogen shift |
| C[C@@H]1C[C@H](N)C(=S)C12CC2 | 82.5 ± 2.1 | 14.5 ± 0.7 |  |
| CCC1=C([S-])C(=[NH2+])CC1C | 86.0 ± 2.1 | 4.2 ± 0.7 | hydrogen shift |
| CCC(C(=S)C=N)=C(C)C | 104.5 ± 0.7 | 25.5 ± 0.7 |  |

Start: C=NC(S)C/C(=N\OC)OC

| product | barrier (kcal/mol) | reaction energy (kcal/mol) | kind |
|---|---|---|---|
| CO[C@@]1(N=O)C[C@@H](S)N(C)C1 | 80.7 ± 0.8 | 2.7 ± 0.8 |  |
| C.C=NC(S)/C=C(\N=O)OC | 81.6 ± 2.1 | 32.3 ± 2.1 | loss of methane |
| C=NC=S.CO/N=C(\C)OC | 82.5 ± 0.8 | 17.6 ± 0.8 |  |
| C=NC(S)COC.COC#N | 104.1 ± 0.8 | 1.1 ± 0.8 |  |

Start: CCC/C(C(C)=O)=C(\S)OC

| product | barrier (kcal/mol) | reaction energy (kcal/mol) | kind |
|---|---|---|---|
| CCC/C(C(C)=O)=C(\[S-])[OH+]C | 34.8 ± 0.8 | 28.8 ± 0.8 | [1,3] hydrogen shift |
| CCCC(C(C)=O)C(=S)OC | 44.6 ± 0.8 | -14.3 ± 0.8 | [1,3] hydrogen shift |
| C=C(C(C)=O)C(=S)OC.CC | 55.7 ± 0.8 | 9.4 ± 0.8 | loss of ethane |
| C=C.C=C(C(C)=O)C(S)OC | 63.6 ± 0.8 | 30.4 ± 0.8 | loss of ethylene |

Start: C/C(C=S)=C(/N)N(C)CC=O

| product | barrier (kcal/mol) | reaction energy (kcal/mol) | kind |
|---|---|---|---|
| C/C(=C/S)C(=N)N(C)CC=O | 10.9 ± 0.8 | 3.5 ± 0.8 | [1,5] hydrogen shift |
| C/C(C=S)=C1/NC(O)CN1C | 39.2 ± 0.8 | -12.3 ± 0.8 |  |